Calculated reactions, lowest barriers found (gas phase, no zero-point energy; reactants and products apart; closed-shell steps only; from a machine-learned potential)

reaction, barrier, reaction energy (eV)
O=C(O[C@H](O)Br)O[C@H]1CS1 >> O=C(O)OC1CS1.O=CBr  0.79 ± 0.03  0.17 ± 0.03
O=C(O[C@H](O)Br)O[C@H]1CS1 >> Br.O=COC(=O)OC1CS1  1.18 ± 0.03  0.40 ± 0.03
O=C(O[C@H](O)Br)O[C@H]1CS1 >> O=C(OCC=S)OC(O)Br  2.00 ± 0.03  0.12 ± 0.03
O=C(O[C@H](O)Br)O[C@H]1CS1 >> C=CSOC(=O)OC(O)Br  2.34 ± 0.03  0.71 ± 0.03
CC(C)COCC(C)(C)CN >> CC(C)(C)CN.CC(C)C=O  3.97 ± 0.09  0.19 ± 0.03
CC(C)COCC(C)(C)CN >> C=N.CC(C)COCC(C)C  4.51 ± 0.03  1.01 ± 0.03
C1CC2(C1)NO2.C=C(C)[SiH2]O >> C=C(C)[SiH](O)O.N=C1CCC1  1.04 ± 0.03  -3.85 ± 0.03